Calculated reactions, lowest barriers found (gas phase, electronic energies; products apart; ±0.6 kcal/mol)

{"reactant": "COC(C)C(F)=C(S)S", "reactions_kcal_mol": [{"product": "C/C=C(\\F)C(=S)S.CO", "barrier": 24.5, "reaction_energy": 6.9, "type": "loss of methanol"}, {"product": "CO/C(C)=C(\\F)C(=S)S.[H][H]", "barrier": 52.0, "reaction_energy": 26.9, "type": "loss of hydrogen"}, {"product": "C/C=C(\\F)C(S)S.C=O", "barrier": 52.7, "reaction_energy": 12.4, "type": "loss of formaldehyde"}]}